Calculated reaction path (gas phase, no zero-point energy; from a machine-learned potential, ±0.5 kcal/mol)

C[C@@H]1[C@@H]([SiH3])[C@]1(C)S → CC(=S)C(C)C[SiH3]

Reactant (Å):
C 0.547 0.066 2.313
C -0.150 0.232 0.990
C -0.097 -0.873 -0.051
Si -1.595 -1.441 -0.982
C 0.573 0.471 -0.303
C -0.030 1.427 -1.302
S 2.363 0.535 -0.215
H 0.776 1.035 2.759
H 1.476 -0.486 2.201
H -0.092 -0.480 3.008
H -1.095 0.762 1.047
H 0.609 -1.656 0.204
H -1.316 -1.577 -2.428
H -2.703 -0.478 -0.810
H -2.028 -2.756 -0.467
H -1.119 1.399 -1.255
H 0.275 1.172 -2.318
H 0.297 2.445 -1.096
H 2.587 0.034 -1.435

Transition state (Å), 55.7 kcal/mol above it:
C 0.592 0.065 2.282
C -0.085 0.222 0.948
C 0.005 -0.914 -0.062
Si -1.413 -1.499 -1.126
C 0.670 0.681 -0.247
C -0.065 1.514 -1.264
S 2.473 0.769 -0.308
H 0.661 1.029 2.783
H 1.603 -0.315 2.151
H 0.025 -0.614 2.917
H -1.076 0.663 0.999
H 0.737 -1.653 0.257
H -1.038 -1.464 -2.552
H -2.581 -0.630 -0.902
H -1.739 -2.884 -0.740
H -1.142 1.344 -1.245
H 0.326 1.335 -2.262
H 0.128 2.556 -1.014
H 1.200 -0.374 -0.758

Product (Å), at -9.0 kcal/mol:
C 0.568 -0.070 2.049
C -0.044 -0.047 0.648
C 0.062 -1.423 -0.024
Si -0.840 -1.563 -1.661
C 0.617 1.039 -0.184
C -0.267 2.189 -0.549
S 2.177 0.961 -0.628
H 0.499 0.907 2.529
H 1.619 -0.348 1.987
H 0.045 -0.796 2.671
H -1.102 0.216 0.741
H -0.347 -2.177 0.655
H -0.244 -0.671 -2.675
H -2.253 -1.166 -1.480
H -0.795 -2.953 -2.156
H -0.689 2.629 0.358
H -1.111 1.820 -1.138
H 0.269 2.946 -1.113
H 1.117 -1.663 -0.169

Changing bonds at start, saddle and product (Å; atoms numbered as listed): C3–C5 1.52, 1.74, 2.53; S7–H19 1.34, 1.77, 2.87; C3–H19 3.15, 1.49, 1.09


C=CCCC(Cl)C(=O)O → O=C1OCCCCC1Cl

Reactant (Å):
C 0.740 0.890 -0.925
C 1.005 -0.601 -0.713
C 1.059 -1.005 0.757
Cl 1.500 -2.723 0.896
C -0.697 1.328 -0.979
C -1.774 0.549 -1.061
C -0.262 -0.779 1.465
O -1.225 -1.489 1.404
O -0.225 0.375 2.160
H 1.214 1.197 -1.861
H 1.249 1.463 -0.144
H 1.973 -0.861 -1.139
H 0.263 -1.216 -1.221
H 1.831 -0.441 1.273
H -0.841 2.403 -0.978
H -1.721 -0.530 -1.058
H -2.761 0.986 -1.117
H -1.113 0.507 2.516

Transition state (Å), 50.7 kcal/mol above it:
C 0.682 0.913 -0.845
C 1.113 -0.552 -0.628
C 1.056 -1.058 0.821
Cl 1.281 -2.822 0.837
C -0.758 1.212 -0.425
C -1.743 0.240 -0.612
C -0.289 -0.628 1.380
O -1.340 -1.142 0.943
O -0.269 0.499 1.970
H 0.819 1.143 -1.902
H 1.344 1.576 -0.289
H 2.133 -0.675 -0.989
H 0.490 -1.217 -1.228
H 1.846 -0.628 1.427
H -1.097 2.244 -0.481
H -1.576 -0.668 -1.167
H -2.768 0.467 -0.362
H -0.708 1.151 0.829

Product (Å), at 0.5 kcal/mol:
C 0.722 0.828 -1.009
C 1.061 -0.609 -0.627
C 0.974 -0.852 0.863
Cl 1.577 -2.504 1.207
C -0.606 1.294 -0.414
C -1.642 0.188 -0.368
C -0.403 -0.765 1.533
O -1.522 -0.673 0.780
O -0.500 -0.870 2.721
H 0.673 0.886 -2.097
H 1.524 1.497 -0.696
H 2.071 -0.851 -0.951
H 0.397 -1.311 -1.132
H 1.629 -0.181 1.416
H -1.009 2.119 -1.002
H -1.613 -0.424 -1.271
H -2.642 0.603 -0.273
H -0.474 1.679 0.599

Bond lengths, start to saddle to product (Å; atoms in order): O9–H18 0.97, 1.38, 3.32; C5–H18 3.61, 1.26, 1.09; C6–O8 3.24, 2.12, 1.44


C/C=C/C(COC)OC → C=O.CC/C=C/COC (loss of formaldehyde)

Reactant (Å):
C -2.846 -1.380 -1.739
C -1.899 -0.989 -0.652
C -0.681 -0.483 -0.849
C 0.258 -0.107 0.257
C 0.706 1.331 0.132
O 1.322 1.726 1.333
C 1.858 3.023 1.232
O 1.431 -0.905 0.224
C 1.210 -2.214 0.696
H -2.417 -1.183 -2.720
H -3.093 -2.440 -1.678
H -3.783 -0.828 -1.656
H -2.240 -1.128 0.370
H -0.308 -0.348 -1.859
H -0.243 -0.229 1.227
H 1.411 1.408 -0.707
H -0.159 1.969 -0.083
H 1.082 3.758 0.994
H 2.298 3.268 2.195
H 2.632 3.070 0.460
H 0.456 -2.737 0.102
H 0.886 -2.200 1.742
H 2.155 -2.743 0.623

Transition state (Å), 49.7 kcal/mol above it:
C -2.221 -2.148 -1.534
C -1.551 -1.366 -0.436
C -0.952 -0.120 -0.687
C -0.217 0.447 0.333
C 0.603 1.679 0.146
O 1.166 2.043 1.383
C 2.002 3.167 1.251
O 1.240 -0.854 0.371
C 0.834 -2.081 0.374
H -1.672 -2.049 -2.469
H -2.287 -3.206 -1.286
H -3.235 -1.781 -1.696
H -1.988 -1.490 0.551
H -0.725 0.155 -1.712
H -0.499 0.241 1.359
H 1.387 1.481 -0.592
H -0.029 2.493 -0.232
H 1.437 4.044 0.919
H 2.433 3.366 2.228
H 2.807 2.978 0.535
H -0.399 -2.063 -0.119
H 0.643 -2.557 1.344
H 1.259 -2.741 -0.388

Product (Å), at 6.8 kcal/mol:
C -2.485 -1.939 -1.903
C -1.630 -1.907 -0.638
C -0.712 -0.726 -0.617
C -0.774 0.264 0.275
C 0.112 1.462 0.244
O 0.757 1.578 1.500
C 1.647 2.672 1.511
O 2.961 -0.139 -0.204
C 2.493 -0.855 0.647
H -1.857 -1.960 -2.793
H -3.128 -2.818 -1.924
H -3.114 -1.052 -1.961
H -2.268 -1.885 0.246
H 0.030 -0.671 -1.409
H -1.503 0.225 1.077
H 0.853 1.370 -0.557
H -0.476 2.371 0.059
H 1.122 3.606 1.291
H 2.078 2.731 2.506
H 2.446 2.532 0.776
H -1.041 -2.827 -0.584
H 2.391 -0.525 1.689
H 2.137 -1.870 0.411

Changing bonds at start, saddle and product (Å; atoms numbered as listed): C4–O8 1.42, 1.95, 3.79; C9–H21 1.09, 1.33, 4.23; C2–H21 3.03, 1.38, 1.09